Computed reactant, transition state and product (gas phase, no zero-point energy; from a machine-learned potential, ±1.3 kcal/mol)

C=C(O)P1CNC1 → C=[NH+]C[P-]C(=C)O (ring opening)

15
reactant, positions in Å
C 2.0 -0.4 -0.0
C 1.2 0.5 0.5
O 1.6 1.8 0.7
P -0.5 0.2 1.1
C -1.4 0.8 -0.5
N -1.3 -0.6 -1.1
C -1.0 -1.3 0.2
H 3.0 -0.1 -0.3
H 1.7 -1.4 -0.2
H 1.1 2.2 1.3
H -0.9 1.6 -1.0
H -2.4 1.0 -0.3
H -0.5 -0.6 -1.7
H -1.9 -1.7 0.6
H -0.3 -2.1 0.1

15
transition state, 33.8 kcal/mol above the reactant
C 1.9 -0.3 -0.1
C 1.2 0.4 0.8
O 1.8 1.6 1.1
P -0.3 0.1 1.7
C -1.6 0.6 -1.1
N -0.9 -0.4 -1.0
C -1.0 -1.1 0.3
H 2.8 0.0 -0.6
H 1.6 -1.4 -0.3
H 1.2 2.1 1.6
H -1.4 1.3 -1.9
H -2.4 0.8 -0.4
H 0.0 -0.5 -1.4
H -2.0 -1.3 0.5
H -0.4 -2.0 0.3

15
product, 27.2 kcal/mol relative to the reactant
C 2.0 -0.5 -0.2
C 1.5 0.3 0.9
O 2.4 1.2 1.3
P -0.1 0.2 1.7
C -2.0 0.4 -1.4
N -1.0 0.1 -0.7
C -1.0 -0.8 0.4
H 2.9 -0.3 -0.6
H 1.4 -1.4 -0.5
H 1.9 1.8 1.9
H -2.0 1.2 -2.1
H -3.0 -0.1 -1.2
H -0.1 0.4 -0.9
H -2.0 -1.0 0.8
H -0.5 -1.8 0.2

Changing bonds at start, saddle and product (Å; atoms numbered as listed): P4–C5 1.88, 3.09, 3.64